Easiest reactions found, calculated (gas phase, electronic energies; reactants and products apart; closed-shell steps only; from a machine-learned potential)

From O=[N+]([O-])OC/C=C/CC(F)(F)F

| product | barrier (kJ/mol) | reaction energy (kJ/mol) | kind |
|---|---|---|---|
| O=C/C=C/CC(F)(F)F.O=NO | 182 ± 4 | -90 ± 4 |  |
| C=C=CCC(F)(F)F.O=[N+]([O-])O | 258 ± 4 | +112 ± 4 |  |

From C/C=C/[C@@]1(O)CSC[C@@H](C)O1

| product | barrier (kJ/mol) | reaction energy (kJ/mol) | kind |
|---|---|---|---|
| C/C=C/C(=O)CSCC(C)O | 196 ± 3 | +15 ± 3 |  |
| C/C=C/C(=O)OC(C)CSC | 334 ± 3 | -24 ± 3 |  |
| C=CC.CC1CSCC(=O)O1 | 348 ± 3 | +36 ± 3 | loss of propene |

From CC(=C=O)N=O.SC1=COCC1

| product | barrier (kJ/mol) | reaction energy (kJ/mol) | kind |
|---|---|---|---|
| C[C@@H](N=O)C(=O)[C@H]1OCCC1=S | 112 ± 4 | -90 ± 4 | addition |
| CC=C=O.O=NSC1=COCC1 | 141 ± 4 | +3 ± 4 |  |
| C[C@@]12C(=O)N1O[C@@]1(S)CCO[C@@H]21 | 154 ± 9 | -67 ± 4 |  |

From CSC(=N)SC.C[C@@]12CS[C@@H]1N2

| product | barrier (kJ/mol) | reaction energy (kJ/mol) | kind |
|---|---|---|---|
| CSC(N)(SC)N1[C@H]2SC[C@]21C | 175 ± 4 | -14 ± 4 | addition |

From C=C(C)C(N)(NC)SCN

| product | barrier (kJ/mol) | reaction energy (kJ/mol) | kind |
|---|---|---|---|
| C=C(C)C(=N)NC.NCS | 106 ± 3 | +10 ± 3 |  |
| C=N.CC(C)=C(N)SCN | 216 ± 3 | +51 ± 3 |  |

From CC(C#CCl)COCN

| product | barrier (kJ/mol) | reaction energy (kJ/mol) | kind |
|---|---|---|---|
| C=N.CC(C#CCl)CO | 240 ± 3 | +78 ± 3 |  |
| CC(C#CCl)CO.[CH]N | 253 ± 3 | +228 ± 3 |  |
| CC1COC(Cl)=C1CN | 296 ± 3 | -153 ± 3 |  |
| CC1C=C(Cl)NCOC1 | 350 ± 3 | -149 ± 3 |  |